Calculated reactions, lowest barriers found (gas phase, no zero-point energy; reactants and products apart)

reaction, barrier, reaction energy (kJ/mol)
CC#CC(C)=S.N#CC1BN1 -> CC(S)=C=C(C)B1NC1C#N | 100 ± 3 | -133 ± 3
CC#CC(C)=S.N#CC1BN1 -> CC(S)=C=C(C)N1BC1C#N | 126 ± 3 | -88 ± 3
NC1=C2[C]NN=CC12 -> N[C]c1[c-][nH+]ncc1 | 40 ± 3 | -105 ± 2
NC1=C2[C]NN=CC12 -> N#CC1=C(N)C1C=N | 141 ± 9 | -244 ± 2
NC1=C2[C]NN=CC12 -> NC1=C2C=NN=CC12 | 211 ± 2 | -109 ± 2
CC1S/C1=C(\Cl)N=O -> CC1ON=C(Cl)C1=S | 56 ± 2 | -130 ± 2
CC1S/C1=C(\Cl)N=O -> C/C=C(/[S-])C(Cl)=[N+]=O | 118 ± 9 | 73 ± 9
CC=C=CSC.CN1CSS1 -> C/C=C(/C=[S+]/C)SCN(C)[S-] | 98 ± 3 | -72 ± 9
CC(Br)/N=C(\N)CN=C=O -> Br.C=C/N=C(\N)CN=C=O | 134 ± 3 | 100 ± 3
CC(Br)/N=C(\N)CN=C=O -> C.N=C(CN=C=O)/N=C/Br | 305 ± 3 | 118 ± 3
CC(Br)/N=C(\N)CN=C=O -> C.N=C(CN=C=O)/N=C\Br | 312 ± 3 | 108 ± 3
CC(Br)/N=C(\N)CN=C=O -> C=NC=O.CC(Br)N=C=N | 386 ± 3 | 198 ± 3
C=NC(C)SN.S=CC(Br)C1=NON1 -> C[C@H](NCN1ON=C1[C@H](Br)C=S)SN | 95 ± 4 | -87 ± 4
COCC1(Br)CCCOC1 -> Br.COCC1=CCCOC1 | 225 ± 3 | 93 ± 3
COCC1(Br)CCCOC1 -> C=CCC(Br)(CO)COC | 349 ± 3 | 49 ± 3
COCC1(Br)CCCOC1 -> C=O.CC1(Br)CCCOC1 | 396 ± 9 | 32 ± 3
C=C1CN(C)N(S)C1 -> C=C1CN([S-])[NH+](C)C1 | 119 ± 2 | 72 ± 2